Addition, calculated (gas phase, electronic energies; relative to separate molecules; closed-shell steps only)

barrier, reaction energy in kcal/mol
BO.CC(=O)B(O)O → BOC(C)(O)B(O)O: 36.2 ± 0.6, -6.0 ± 0.6
NO.Nc1ccc(CC=O)cc1 → Nc1ccc(CC(O)NO)cc1: 26.8 ± 0.8, -16.8 ± 0.8
CCO.O=CCB(O)O → CCOC(O)CB(O)O: 30.5 ± 0.6, -10.8 ± 0.6
CC(=O)O.O=CC[SiH3] → CC(=O)OC(O)C[SiH3]: 8.1 ± 0.6, -12.2 ± 0.6
O=CCO.Oc1ccccc1 → O=C(CO)C1C=CCC(O)=C1: 61.8 ± 0.6, +3.3 ± 0.5
CC(=O)C(F)F.c1ccncc1 → O=C(CC1C=CCC=N1)C(F)F: 68.1 ± 0.9, +9.9 ± 0.8
CC(C)CC=O.CCO → CC(C)C[C@@H](O)[C@H](C)O: 76.5 ± 0.4, -16.9 ± 0.4
C=COC.CC(=O)C1CCC1 → C=C(OC(C)OC)C1CCC1: 39.9 ± 0.5, -8.7 ± 0.4
C=CC(=C)C.CC(=O)N(C)C → C=CC(C)(C)OC(=C)N(C)C: 46.8 ± 0.8, +14.1 ± 0.8
CC(=O)C(=O)O.P → CC(=O)C(O)(O)P: 53.4 ± 0.5, +1.8 ± 0.5